Easiest reactions found, calculated (gas phase, electronic energies; products apart; closed-shell steps only; machine-learned potential)

reaction, barrier, reaction energy (kcal/mol)
C=COCN(C)NC(C)CC -> C=CO[CH-]N(C)[NH2+]C(C)CC | 68 ± 1 | 65 ± 1
C=COCN(C)NC(C)CC -> C.C=COCN(C)/N=C/CC | 93 ± 2 | 9 ± 1